Loss of nitrogen, calculated barrier and reaction energy (electronic energies, gas phase; products apart; machine-learned potential, ±0.7 kcal/mol)

barrier, reaction energy in kcal/mol
C=C(/C(O)=C\N)C(C)(N)N=N>>C/C(N)=C(C)\C(O)=C/N.N#N  17.3  -57.1
N=NC1(ON)CN/C1=C(/F)Cl>>N#N.NOC1=C(C(F)Cl)NC1  17.9  -52.2
C=NOC(N)(N=N)SC>>C=NO[C-]([NH3+])SC.N#N  21.6  +3.3
COC(CC(=N)O)N=N>>C[OH+][CH-]CC(=N)O.N#N  46.9  +24.7
C[C@H]1CCN[C@@H]1N=N>>CC1[CH-][NH2+]CC1.N#N  47.0  +11.2